Computed reactions, easiest found (electronic energies, gas phase; products apart; closed-shell steps only)

Start: C[C@]1(N)C[C@H](F)/C1=C\O
* CC1(N)CC=C1C=O.F, ΔE 5.8 ± 0.6 kcal/mol, barrier 30.9 ± 0.6 kcal/mol  (loss of hydrogen fluoride)
* C[C@]1(N)C[C@H](F)[C@H]1C=O, ΔE -10.2 ± 0.6 kcal/mol, barrier 61.3 ± 0.6 kcal/mol  ([1,3] hydrogen shift)
* CC1(N)C=C/C1=C\O.F, ΔE 17.6 ± 0.6 kcal/mol, barrier 65.3 ± 0.6 kcal/mol  (loss of hydrogen fluoride)
* CC1=CC(F)/C1=C\O.N, ΔE 17.7 ± 0.6 kcal/mol, barrier 71.1 ± 0.6 kcal/mol  (loss of ammonia)
* C=C1CC(F)/C1=C\O.N, ΔE 16.5 ± 0.6 kcal/mol, barrier 79.3 ± 0.6 kcal/mol  (loss of ammonia)

Start: N#CC1=CC(CO)C(/C=C/CCl)=C[CH+]1
* N#C[C@@]12[C@H]3[C@@H]1[C@@H]1C[OH+][C@H]3C1=C[C@H]2CCl, ΔE 53.5 ± 1.1 kcal/mol, barrier 86.3 ± 1.0 kcal/mol

Start: C#C/C=C(C)/C(O)=C\O
* C#CC/C(C)=C(/O)C=O, ΔE -12.4 ± 0.4 kcal/mol, barrier 24.9 ± 0.4 kcal/mol  ([1,5] hydrogen shift)

Start: C[Si](Cl)(CN)CS
* C[Si](S)(CN)CCl, ΔE 15.1 ± 0.5 kcal/mol, barrier 54.7 ± 0.5 kcal/mol
* C.NC[Si]1(Cl)CS1, ΔE 14.9 ± 0.5 kcal/mol, barrier 58.1 ± 0.5 kcal/mol  (loss of methane)
* CS[Si](C)(Cl)CN, ΔE -14.7 ± 0.5 kcal/mol, barrier 58.4 ± 0.5 kcal/mol
* [CH2-][SH+][Si](C)(Cl)CN, ΔE 54.1 ± 0.5 kcal/mol, barrier 66.2 ± 0.5 kcal/mol  ([1,2] shift of a group)
* C/[Si](=C\S)CN.Cl, ΔE 78.4 ± 0.5 kcal/mol, barrier 78.2 ± 0.5 kcal/mol  (loss of hydrogen chloride)
* CC[Si](S)(Cl)CN, ΔE -16.2 ± 0.5 kcal/mol, barrier 78.8 ± 0.5 kcal/mol
* C[Si](N)(Cl)CCS, ΔE -26.0 ± 0.5 kcal/mol, barrier 79.0 ± 0.6 kcal/mol
* C=[Si](CN)CS.Cl, ΔE 83.0 ± 0.5 kcal/mol, barrier 80.4 ± 0.5 kcal/mol  (loss of hydrogen chloride)
* CS.C[Si]1(Cl)CN1, ΔE 31.9 ± 0.5 kcal/mol, barrier 81.9 ± 0.5 kcal/mol  (loss of methanethiol)
* C.SC[Si]1(Cl)CN1, ΔE 30.9 ± 0.5 kcal/mol, barrier 84.5 ± 0.5 kcal/mol  (loss of methane)